Calculated reactions, lowest barriers found (gas phase, electronic energies; products apart; from a machine-learned potential)

O=NC/C([O-])=C1\C2O[S+]12
  O=NCC12O[S+]1/C2=C\[O-]   ΔE = 0 ± 1 kcal/mol, barrier 15 ± 1 kcal/mol
  [O-]/N=C/C(O)=C1\C2O[S+]12   ΔE = -1 ± 1 kcal/mol, barrier 55 ± 1 kcal/mol

* * *

CC(=C=N)C(CF)NC(O)O
  C/C(C#N)=C/CF.N=CO.O   ΔE = -1 ± 1 kcal/mol, barrier 34 ± 1 kcal/mol
  CC(=C=N)C(N)CF.O=CO   ΔE = 1 ± 1 kcal/mol, barrier 37 ± 1 kcal/mol
  CC(=C=N)C(CF)NC=O.O   ΔE = -3 ± 1 kcal/mol, barrier 38 ± 1 kcal/mol
  C/C(=C\[NH-])C(CF)[NH+]=C(O)O   ΔE = 50 ± 2 kcal/mol, barrier 53 ± 1 kcal/mol
  CC(=C=N)C(CF)/N=C/O.O   ΔE = 7 ± 1 kcal/mol, barrier 54 ± 1 kcal/mol
  C=C(NC(O)O)C(C)=C=N.F   ΔE = 5 ± 1 kcal/mol, barrier 63 ± 1 kcal/mol